Reactions found by calculation (electronic energies, gas phase; relative to separate molecules; products apart, ions in contact; ±3 kJ/mol)

C[NH:4]C.O=[S:2](=O)([CH2:1]S)[Cl:3] → C[NH+:4](C)[S:2](=O)([O-])=[CH:1]S.[ClH:3] (exchange): broken C1–H5, S2–Cl3; formed S2–N4, Cl3–H5; energy change +79 kJ/mol; activation energy 131 kJ/mol

C[NH:4]C.O=[S:1](CS)(=[O:2])[Cl:3] → C[N+:4](C)=[S:1](=O)(CS)[OH:2].[Cl-:3] (exchange): broken S1–Cl3, N4–H5; formed S1–N4, O2–H5; energy change +102 kJ/mol; activation energy 199 kJ/mol

C[NH:3]C.O=[S:1](Cl)(CS)=[O:2] → C[N:3](C)[S:1](=O)(Cl)(CS)[OH:2] (addition): broken N3–H4; formed S1–N3, O2–H4; energy change +166 kJ/mol; activation energy 207 kJ/mol

C[NH:3]C.O=[S:1](=O)(CS)[Cl:2] → C[N:3](C)[S:1](=O)(=O)CS.[ClH:2] (exchange): broken S1–Cl2, N3–H4; formed S1–N3, Cl2–H4; energy change -48 kJ/mol; activation energy 299 kJ/mol

* * *

NCC/[N:1]=C(\F)OP(Br)S[SH:2] → NCC/[NH+:1]=C(\F)OP(Br)S[S-:2] ([1,6] hydrogen shift): broken S2–H3; formed N1–H3; energy change +31 kJ/mol; activation energy 41 kJ/mol

NCC/[N:1]=C(\F)[O:2][P:3](Br)SS → NCC[N:1](C(F)=[O:2])[P:3](Br)SS ([1,3] shift of a group): broken O2–P3; formed N1–P3; energy change -76 kJ/mol; activation energy 84 kJ/mol

F/[C:3](OP(Br)SS)=[N:2]\CC[NH2:1] → F[C:3]1(OP(Br)SS)[NH:1]CC[NH:2]1 (rearrangement): broken N1–H4; formed N1–C3, N2–H4; energy change -56 kJ/mol; activation energy 220 kJ/mol

F/[C:4](=N\[CH2:3][CH2:2][NH2:1])OP(Br)SS → F[CH:4](N=[CH2:3])OP(Br)SS.[NH:1]=[CH2:2] (fragmentation): broken N1–H5, C2–C3; formed C4–H5; energy change +134 kJ/mol; activation energy 259 kJ/mol